Computed activation energies (gas phase, no zero-point energy; ±0.6 kcal/mol)

reactant: [SiH3]CC1=C(Br)[O:1][NH:2]S1
product: [SiH3]C/C([S+]=[NH:2])=C(\Br)[O-:1]
bonds: broken O1-N2
barrier: 10.8 kcal/mol

reactant: CC1=C(S)[O:1][C:2]1(C)C
product: CC(C(S)=[O:1])=[C:2](C)C
bonds: broken O1-C2
barrier: 25.1 kcal/mol

reactant: CC1=[C:1]([SH:2])[O:3]C1(C)C
product: CC(C(C)(C)[OH:3])=[C:1]=[S:2]
bonds: broken C1-O3, S2-H4; formed O3-H4
barrier: 46.5 kcal/mol

reactant: C[C:1]1=[C:2](S)[O:3][C:4]1(C)C
product: C[C:1]#[C:2]S.C[C:4](C)=[O:3]
bonds: broken C1-C4, C2-O3
barrier: 70.0 kcal/mol